Loss of isocyanic acid: 10 computed examples (electronic energies, gas phase; products apart; closed-shell steps only; machine-learned potential, ±3 kJ/mol)

barrier, reaction energy in kJ/mol
NC(=O)C(C#CBr)CO>>N=C=O.OCC=C=CBr  250  60
C[C@@](Cl)(OC#N)[C@]1(C)NO1>>C=C(Cl)C1(C)NO1.N=C=O  174  -26
C=C(OCF)C(=N)O>>C=COCF.N=C=O  341  19
O=C=N[C@@H](O)[C@H]1CCON1>>N=C=O.O/C=C1/CCON1  235  87
C#C/C(CN=C=O)=N/N>>C#CC(=C)N=N.N=C=O  180  85
CC(CN)(CO)C(N)=O>>CC(CN)CO.N=C=O  391  92
O=C=N[C@@H](O)[C@H]1CCON1>>N=C=O.O=CC1CCON1  222  62
NC(=O)C1C/C(=C/O)C1=O>>N=C=O.O=C1CC/C1=C/O  389  79
CCC(C)CC(N)=O>>CCC(C)C.N=C=O  358  67
NC(=O)C(C#CBr)CO>>N=C=O.OCCC#CBr  373  76